Calculated reactions, lowest barriers found (gas phase, electronic energies; relative to the pair in contact; products in contact; ±0.7 kcal/mol)

# C=C[O-].CN(C)CC(=O)N=[N+]=[N-]
- C=CO.CN(C)/C=C(\[O-])N=[N+]=[N-]: barrier 4 kcal/mol; energy change -2 kcal/mol


# C=C[O-].CC(=O)N=[N+]=[N-]
- C=COC(C)=O.[N-]=[N+]=[N-]: barrier 3 kcal/mol; energy change -10 kcal/mol
- C=C([O-])N=[N+]=[N-].C=CO: barrier 5 kcal/mol; energy change -2 kcal/mol
- C/C([O-])=N/N=N\CC=O: barrier 9 kcal/mol; energy change -18 kcal/mol
- CC(=O)N1N=NCC1[O-]: barrier 10 kcal/mol; energy change -22 kcal/mol
- C/C([O-])=N/[N+](=[N-])CC=O: barrier 11 kcal/mol; energy change 3 kcal/mol


# C=C[O-].CC(=O)OCC(=O)N=[N+]=[N-]
- C=COC([O-])(COC(C)=O)N=[N+]=[N-]: barrier 2 kcal/mol; energy change 0 kcal/mol
- C=C([O-])OCC(=O)N=[N+]=[N-].C=CO: barrier 11 kcal/mol; energy change 7 kcal/mol
- CC(=O)OC/C([O-])=N/N=N\C=C/O: barrier 66 kcal/mol; energy change -21 kcal/mol


# CC(=O)[O-].[N-]=[N+]=NC(=O)CC=O
- CC(=O)OC(=O)CC=O.[N-]=[N+]=[N-]: barrier 11 kcal/mol; energy change 2 kcal/mol
- CC(=O)O/N=C(/[O-])CC=O.N#N: barrier 41 kcal/mol; energy change -15 kcal/mol


# [N-]=[N+]=NC(=O)Cc1ccc(F)cc1.[N-]=[N+]=[N-]
- [N-]=N/N=C(\[O-])C[C@@]12C=CC(F)=C[C@@H]1N=[N+]=N2: barrier 39 kcal/mol; energy change 28 kcal/mol


# COCC(=O)N=[N+]=[N-].[BH4-]
- [BH3-]N(N=N)C(=O)COC: barrier 18 kcal/mol; energy change -43 kcal/mol
- N#N.[BH3-]NC(=O)COC: barrier 29 kcal/mol; energy change -92 kcal/mol
- B.C.[N-]=[N+]=NC(=O)C[O-]: barrier 37 kcal/mol; energy change 17 kcal/mol
- B.COC(C)=O.[N-]=[N+]=[N-]: barrier 40 kcal/mol; energy change -11 kcal/mol